Computed reactions and their energies (gas phase, no zero-point energy; relative to separate molecules; closed-shell steps only; from a machine-learned potential, ±0.03 eV)

C1SC12[CH2:3][S:4]2.CO[C@@H:1]1[C@H](N)[NH:2]1 → CO[CH:1](C(N)[NH2:2])[S+:4]1C2(CS2)[CH-:3]1 (two become one): broken C1-N2, C3-H5; formed C1-S4, N2-H5; energy change 0.84 eV

* * *

C[C:2](C)([N+]#C/C=C\CC[OH:1])[CH3:3] → C[C:2](C)=N[C]/C=C\CC[OH+:1][CH3:3] ([1,8] shift of a group): broken C2-C3; formed O1-C3; energy change 2.92 eV